Computed reactions and their energies (gas phase, no zero-point energy; products apart; from a machine-learned potential, ±3 kJ/mol)

reactant: C=NC(=C)/C(=[CH:1]/C)[S:2][CH2:3][SH:4]
product: C=NC(=C)C([CH2:1]C)=[S:2].[CH2:3]=[S:4]
bonds: broken S2–C3, S4–H5; formed C1–H5
reaction energy: +104 kJ/mol

reactant: C=NC(=C)/C(=C/C)[S:1][CH2:2][SH:3]
product: C=NC(=C)/C(=C/C)[SH:1].[CH2:2]=[S:3]
bonds: broken S1–C2, S3–H4; formed S1–H4
reaction energy: +109 kJ/mol

---

reactant: NC[CH:1]1C(C#CF)=N[CH2:2]1
product: NC/[CH:1]=C(\C#CF)N=[CH2:2]
bonds: broken C1–C2
reaction energy: -18 kJ/mol

reactant: N[CH2:1][CH:2]1CN=[C:3]1C#[C:4]F
product: N/[CH:1]=[CH:2]/CN=[C:3]=C=[CH:4]F
bonds: broken C1–H5, C2–C3; formed C4–H5
reaction energy: -69 kJ/mol

reactant: FC#CC1=[N:4]C[CH:3]1[CH2:2][NH2:1]
product: FC#CC1=[CH:3]C[NH:4]1.[NH:1]=[CH2:2]
bonds: broken N1–H5, C2–C3; formed N4–H5
reaction energy: +132 kJ/mol

reactant: NC[CH:1]1CN=[C:2]1C#[C:3]F
product: NC[CH:1]1CN=[C:2]=C=[C:3]1F
bonds: broken C1–C2; formed C1–C3
reaction energy: -2 kJ/mol

---

reactant: C[SiH](C)C(C)(S)C(=[NH:1])[OH:2]
product: C[SiH](C)C(C)(S)C([NH2:1])=[O:2]
bonds: broken O2–H3; formed N1–H3
reaction energy: -55 kJ/mol

reactant: C[SiH](C)C(C)([SH:1])[C:2](=N)[OH:3]
product: C[SiH](C)C1(C)[S:1][C:2]1=N.[OH2:3]
bonds: broken S1–H4, C2–O3; formed S1–C2, O3–H4
reaction energy: +103 kJ/mol

reactant: C[SiH](C)C(C)(S)[C:1](=[NH:2])[OH:3]
product: C[SiH](C)C(C)(S)[C:1]#[N:2].[OH2:3]
bonds: broken C1–O3, N2–H4; formed O3–H4
reaction energy: +41 kJ/mol

reactant: C[SiH](C)[C:1](C(=N)O)([CH3:2])[SH:3]
product: C[SiH](C)[C:1](C(=N)O)=[CH2:2].[SH2:3]
bonds: broken C1–S3, C2–H4; formed S3–H4
reaction energy: +85 kJ/mol

reactant: C[SiH](C)[C:1](C)(S)[C:2](=N)[OH:3]
product: C[SiH](C)[CH:1](C)S.N=[C:2]=[O:3]
bonds: broken C1–C2, O3–H4; formed C1–H4
reaction energy: +24 kJ/mol